Lowest calculated barriers found (gas phase, no zero-point energy; relative to separate molecules; products apart, ions in contact; machine-learned potential, ±0.03 eV)

reaction, barrier, reaction energy (eV)
Br.ClC1C=CCC1 -> Cl[C@H]1CC[C@H](Br)C1 | 1.31 | -0.84
Br.ClC1C=CCC1 -> Cl[C@H]1CCC[C@@H]1Br | 1.39 | -0.87
Br.ClC1C=CCC1 -> Cl[C@H]1CC[C@@H](Br)C1 | 1.44 | -0.79
Br.CC(=O)NC1C=CCC1 -> CC(=O)N[C@H]1CCC[C@H]1Br | 1.08 | -0.94
Br.CC(=O)NC1C=CCC1 -> CC(=O)N[C@H]1CC[C@H](Br)C1 | 1.55 | -0.91
Br.CC(=O)NC1C=CCC1 -> CC(=O)N[C@H]1CCC[C@@H]1Br | 1.64 | -0.88
Br.CC(=O)NC1C=CCC1 -> C/C(O)=[NH+]\C1C=CCC1.[Br-] | 1.80 | -0.45
Br.C1=CC(c2ccccc2)CC1 -> Br[C@H]1CCC[C@@H]1c1ccccc1 | 1.31 | -0.86
Br.C1=CC(c2ccccc2)CC1 -> Br[C@H]1CC[C@H](c2ccccc2)C1 | 1.44 | -0.88
Br.N#CCC1C=CCC1 -> N=C(Br)CC1C=CCC1 | 1.32 | -0.22
Br.N#CCC1C=CCC1 -> N#CC[C@H]1CC[C@@H](Br)C1 | 1.46 | -0.89
Br.N#CCC1C=CCC1 -> N#CC[C@H]1CC[C@H](Br)C1 | 1.46 | -0.91
Br.N#CCC1C=CCC1 -> N#CC[C@H]1CCC[C@@H]1Br | 1.52 | -0.88
Br.N#CCC1C=CCC1 -> Br[C@H]1CC[C@H]2C[C]N[C@H]21 | 2.24 | 0.70
Br.OCC1C=CCC1 -> OC[C@H]1CCC[C@H]1Br | 1.27 | -0.82
Br.OCC1C=CCC1 -> OC[C@H]1CC[C@@H](Br)C1 | 1.31 | -0.86
Br.OCC1C=CCC1 -> BrCC1C=CCC1.O | 1.91 | -0.38
Br.FC(F)(F)C1C=CCC1 -> FC(F)(F)[C@H]1CC[C@@H](Br)C1 | 1.42 | -0.85
Br.FC(F)(F)C1C=CCC1 -> FC(F)(F)[C@H]1CCC[C@@H]1Br | 1.52 | -0.82
Br.FC(F)(F)C1C=CCC1 -> FC(F)(F)[C@H]1CCC[C@H]1Br | 1.61 | -0.72